Loss of hydrogen sulfide, calculated reaction energy and barrier (electronic energies, gas phase; products apart; closed-shell steps only)

reaction energy, barrier in kcal/mol
CCC(O)(S)CCNC>>CCC(=O)CCNC.S  10.5 ± 0.6  48.5 ± 0.6
C/C(F)=C\SS>>C=C(F)C=S.S  24.5 ± 0.4  50.8 ± 0.4
CCC(O)(S)CCNC>>CC/C(O)=C/CNC.S  21.5 ± 0.6  57.4 ± 0.6
CCC(O)(S)CCNC>>C/C=C(\O)CCNC.S  22.3 ± 0.6  57.7 ± 0.6
C[SiH2]C(C)(S)C(C)(C)C>>C=C([SiH2]C)C(C)(C)C.S  18.3 ± 0.6  59.8 ± 0.7
C/C=C(/CN)CN(S)CC>>C/C=C(/CN)C/N=C/C.S  4.1 ± 0.7  65.0 ± 2.1
C/C(S)=N/CCCN>>C/C=N/CCC=N.S  20.6 ± 0.6  66.3 ± 0.6
OC(CO[SiH3])NS>>NC(=O)CO[SiH3].S  -19.4 ± 0.5  74.0 ± 0.5
C[C@@](O)(NCl)[C@@H]1C=C[C@H]1S>>CC(O)(NCl)C1=CC=C1.S  54.8 ± 0.7  74.8 ± 0.7
C/C(F)=C\SS>>CC(F)=C=S.S  34.7 ± 0.4  81.3 ± 2.0